[R]C=N with isoprene (addition): computed barriers for 6 substituents R (electronic energies, gas phase; relative to separate molecules; lowest routes found; from a machine-learned potential, ±3 kJ/mol)

R = carbamoyl: C=CC(=C)C.N=CC(N)=O → C=C=C(C)CC(N)C(N)=O

| R | barrier (kJ/mol) | reaction energy (kJ/mol) |
|---|---|---|
| 4-methoxyphenyl | 175 | -3 |
| carboxymethyl | 187 | -27 |
| fluoro | 189 | -30 |
| carbamoyl | 191 | -32 |
| fluoromethyl | 176 | -31 |
| vinyl | 182 | -6 |